Calculated reactions, lowest barriers found (gas phase, electronic energies; reactants and products apart; closed-shell steps only)

Reactions of CC#CC[N+](=O)[O-]
- C=C=C(C)ON=O: activation energy 42.0 ± 0.5 kcal/mol   energy change 2.1 ± 0.5 kcal/mol  ([2,3] sigmatropic shift)
- CC#C/C=[N+](\[O-])O: activation energy 60.9 ± 0.5 kcal/mol   energy change 7.8 ± 0.5 kcal/mol  ([1,3] hydrogen shift)
- CC#CCON=O: activation energy 62.6 ± 0.5 kcal/mol   energy change 1.4 ± 0.5 kcal/mol  ([1,2] shift of a group)

* * *

Reactions of CC(=N)C1(F)C=NCC1
- C[C@@]1(N)[C@@H]2N=CC[C@@]21F: activation energy 45.4 ± 0.6 kcal/mol   energy change 16.2 ± 0.6 kcal/mol
- CC(=N)C1=CCN=C1.F: activation energy 55.7 ± 0.6 kcal/mol   energy change 4.7 ± 0.6 kcal/mol  (loss of hydrogen fluoride)
- CC(=N)C1=CN=CC1.F: activation energy 62.2 ± 0.6 kcal/mol   energy change 4.9 ± 0.6 kcal/mol  (loss of hydrogen fluoride)
- CC=N.FC1=CN=CC1: activation energy 69.7 ± 0.6 kcal/mol   energy change 28.7 ± 0.6 kcal/mol
- [C-]#[N+]CCC(F)C(C)=N: activation energy 72.5 ± 0.6 kcal/mol   energy change 15.9 ± 0.6 kcal/mol
- CC1=N[C@@H]2NCC[C@]12F: activation energy 87.1 ± 0.6 kcal/mol   energy change 10.0 ± 0.6 kcal/mol

* * *

Reactions of N=CC=O.N=CCl
- N=C(Cl)N/C=C\O: activation energy 42.2 ± 2.1 kcal/mol   energy change -25.9 ± 0.5 kcal/mol
- NC(Cl)NC=C=O: activation energy 45.4 ± 0.5 kcal/mol   energy change -9.3 ± 0.5 kcal/mol  (addition)
- ClC1NNC=CO1: activation energy 47.1 ± 0.5 kcal/mol   energy change 2.0 ± 0.5 kcal/mol  ([4+2] cycloaddition)
- N=C=COC(N)Cl: activation energy 48.0 ± 0.5 kcal/mol   energy change 5.5 ± 0.5 kcal/mol  (addition)
- NC(Cl)/N=C/C=O: activation energy 49.0 ± 0.5 kcal/mol   energy change -16.3 ± 0.5 kcal/mol  (addition)
- ClC1NC=CON1: activation energy 50.6 ± 0.5 kcal/mol   energy change 18.6 ± 0.5 kcal/mol  ([4+2] cycloaddition)
- N=CC(=O)NCCl: activation energy 56.0 ± 0.5 kcal/mol   energy change -31.7 ± 0.5 kcal/mol  (addition)

* * *

Reactions of CSCC#N.S=C1C=NC2=CC2=N1
- CSCc1ncc2c#[n+]cc([S-])n12: activation energy 21.0 ± 0.9 kcal/mol   energy change -43.3 ± 2.3 kcal/mol
- CSCC1=NC23C=C2N=CC(=N3)S1: activation energy 32.8 ± 0.9 kcal/mol   energy change 21.4 ± 0.9 kcal/mol  ([4+2] cycloaddition)

* * *

Reactions of C=CC(CN)OC(F)=S
- NC/C=C/CSC(=O)F: activation energy 23.3 ± 0.6 kcal/mol   energy change -18.9 ± 0.6 kcal/mol  ([3,3] sigmatropic shift)
- C=C/C=C/N.O=C(F)S: activation energy 32.3 ± 0.6 kcal/mol   energy change -2.5 ± 0.6 kcal/mol
- NC[C@@H]1C[C@H]1SC(=O)F: activation energy 44.8 ± 0.6 kcal/mol   energy change -13.2 ± 0.6 kcal/mol
- C/C=C/OC(F)=S.C=N: activation energy 50.4 ± 0.6 kcal/mol   energy change 21.5 ± 0.6 kcal/mol
- NC[C@@H]1C=C[C@@](F)(S)O1: activation energy 76.7 ± 0.6 kcal/mol   energy change -8.3 ± 0.6 kcal/mol

* * *

Reactions of CO[C@@]1(C)S[C@H](O)N=N[C@H]1C
- CO[C@@](C)(SC=O)[C@H](C)N=N: activation energy 42.3 ± 0.8 kcal/mol   energy change 0.5 ± 0.8 kcal/mol
- CO[C@@](C)(S)[C@H](C)/N=N\C=O: activation energy 50.6 ± 0.8 kcal/mol   energy change 4.3 ± 0.8 kcal/mol
- COC1(C)SC=NN=C1C.O: activation energy 58.1 ± 0.8 kcal/mol   energy change -2.2 ± 0.8 kcal/mol  (loss of water)

* * *

Reactions of CSN(C)C/C(C)=C(/C)N
- C=C(C)C(C)N.C=NSC: activation energy 57.0 ± 0.7 kcal/mol   energy change 19.0 ± 0.7 kcal/mol
- CSN(C)CC(C)C(C)=N: activation energy 77.7 ± 0.7 kcal/mol   energy change -2.4 ± 0.7 kcal/mol
- C.CSN(C)CC(C)=C=N: activation energy 107.2 ± 2.1 kcal/mol   energy change 27.2 ± 0.7 kcal/mol  (loss of methane)

* * *

Reactions of C=CPC(C)Cl.S=CCC1=CC1
- CC(Cl)/P=C/CC1(CC=S)CC1: activation energy 16.4 ± 0.8 kcal/mol   energy change -51.1 ± 0.8 kcal/mol  (addition)

* * *

Reactions of CC(O)C(Cl)Cl.O=C(Br)PNO
- Br.CC(OC(=O)PNO)C(Cl)Cl: activation energy 17.5 ± 0.9 kcal/mol   energy change -5.9 ± 0.9 kcal/mol
- C[C@@H](O[C@](O)(Br)PNO)C(Cl)Cl: activation energy 42.1 ± 0.8 kcal/mol   energy change -3.4 ± 0.8 kcal/mol  (addition)

* * *

Reactions of CC/C(C#N)=N/C
- C=NC(=C=N)CC: activation energy 57.9 ± 0.5 kcal/mol   energy change 28.7 ± 0.5 kcal/mol  ([1,5] hydrogen shift)
- C/C=C(\C#N)NC: activation energy 67.6 ± 0.5 kcal/mol   energy change 1.9 ± 0.5 kcal/mol  ([1,3] hydrogen shift)
- C=[NH+][C-](C#N)CC: activation energy 68.1 ± 0.5 kcal/mol   energy change 23.6 ± 0.5 kcal/mol  ([1,2] hydrogen shift)
- C=C.CN=C=C=N: activation energy 79.2 ± 0.5 kcal/mol   energy change 74.7 ± 0.5 kcal/mol  (loss of ethylene)
- C/N=C1/CCC1=N: activation energy 103.4 ± 0.5 kcal/mol   energy change 21.2 ± 0.5 kcal/mol

* * *

Reactions of CC[C@@](C)(CO)[C@H](C)O
- C=CC(C)(CC)CO.O: activation energy 71.2 ± 0.4 kcal/mol   energy change 14.7 ± 0.4 kcal/mol  (loss of water)
- C=C(CC)C(C)O.CO: activation energy 88.7 ± 2.0 kcal/mol   energy change 27.6 ± 0.4 kcal/mol  (loss of methanol)
- CC=O.CCC(C)CO: activation energy 92.0 ± 0.4 kcal/mol   energy change 14.8 ± 0.4 kcal/mol  (loss of acetaldehyde)
- C=O.CC[C@H](C)[C@H](C)O: activation energy 93.5 ± 0.4 kcal/mol   energy change 20.5 ± 0.4 kcal/mol  (loss of formaldehyde)

* * *

Reactions of CSB(C)C1(CS)CO1
- C=C(CS)OB(C)SC: activation energy 40.9 ± 0.6 kcal/mol   energy change -39.3 ± 0.6 kcal/mol
- C=[O+]/C(CS)=[B-](/C)SC: activation energy 50.9 ± 2.1 kcal/mol   energy change 31.9 ± 0.6 kcal/mol  (ring opening)
- CSB(C)C(C=O)CS: activation energy 54.5 ± 2.1 kcal/mol   energy change -19.2 ± 0.7 kcal/mol
- CSB(C)/C(=C/S)CO: activation energy 58.6 ± 0.7 kcal/mol   energy change -12.9 ± 0.6 kcal/mol
- C=S.CSB(C)C1CO1: activation energy 83.8 ± 0.6 kcal/mol   energy change 30.8 ± 0.6 kcal/mol